Computed activation energies (gas phase, no zero-point energy; relative to separate molecules; closed-shell steps only)

reactant: CC1OC=CS1.NOC1=CC1Cl
product: C[C@@H]1O[C@H](N)[C@H](Cl)S1.O=C1C=C1
barrier: 1.80 ± 0.10 eV

* * *

reactant: CC(=O)CP.CN1CSC1=O
product: C/C(=C/P)OC1(O)SCN1C
barrier: 1.79 ± 0.03 eV

reactant: CC(=O)CP.CN1CSC1=O
product: CC(=O)CPC1(O)SCN1C
barrier: 2.27 ± 0.03 eV

reactant: CC(=O)CP.CN1CSC1=O
product: CC(=O)CPC(=O)N(C)CS
barrier: 2.51 ± 0.03 eV